[1,3] shift of a group, calculated barrier and reaction energy (gas phase, no zero-point energy; closed-shell steps only)

(barrier, reaction energy; eV)
CNNC(=C=O)C(C)C | CNC(=O)C(=N)C(C)C | 1.39 ± 0.03 | -2.54 ± 0.03
C=C(Cl)[C@]1(F)SC[C@H]1C | CC1CSCC(Cl)=C1F | 2.24 ± 0.09 | -0.66 ± 0.03
O=CNC1=CCC(Cl)O1 | N=C1O[C@H](Cl)C[C@H]1C=O | 2.42 ± 0.03 | +0.03 ± 0.03
COC1=NC(OC)C1 | COC1CC(=O)N1C | 2.66 ± 0.02 | -0.98 ± 0.02
CN(CCS)C(O)=S | C/N=C(\O)SCCS | 3.17 ± 0.02 | +0.54 ± 0.02
C=C(OCCC)[SiH2]CC | CCCCC(=O)[SiH2]CC | 3.21 ± 0.09 | -0.54 ± 0.03